Calculated reactions, lowest barriers found (electronic energies, gas phase; reactants and products apart; closed-shell steps only)

reaction, reaction energy, barrier (kcal/mol)
ClC1C=NO1.N/C=C(/O)P>>N[C@H](C(=O)P)[C@H]1NO[C@@H]1Cl  -29 ± 1  16 ± 1
ClC1C=NO1.N/C=C(/O)P>>N[C@H](C(O)=P)N1C[C@@H](Cl)O1  -23 ± 1  23 ± 1
ClC1C=NO1.N/C=C(/O)P>>N[C@H](C(O)=P)[C@H]1NO[C@@H]1Cl  -27 ± 1  23 ± 1
ClC1C=NO1.N/C=C(/O)P>>N/C=C(\P)O[C@H]1NO[C@@H]1Cl  -13 ± 1  44 ± 1
C=C(C#CS)NC>>C=C(C=C=S)NC  -15 ± 1  44 ± 1
C=C(C#CS)NC>>C=C=C=CS.C=N  30 ± 1  54 ± 1
C=C(C#CS)NC>>C/N=C(/C)C#CS  -5 ± 1  60 ± 1
C=C(C#CS)NC>>C=C(C=C=[SH+])[N-]C  48 ± 2  79 ± 2
OCC1=C2CC2CO1>>O=C(CO)[C@@]12C[C@@H]1C2  -26 ± 1  21 ± 1
OCC1=C2CC2CO1>>OCC1=CC=CCO1  -47 ± 1  60 ± 1
N#CC1(F)CCCC1>>F.N#CC1=CCCC1  8 ± 1  64 ± 1
N#CC1(F)CCCC1>>FC1=NC12CCCC2  39 ± 1  74 ± 1
N#CC1(F)CCCC1>>C=CCCC(F)=C=N  50 ± 1  92 ± 1
N#CC1(F)CCCC1>>F.N#C[C@]12CC[C@H]1C2  37 ± 1  97 ± 1
N#CC1(F)CCCC1>>C=C(C#N)CCCF  14 ± 1  108 ± 1
N#CC1(F)CCCC1>>N=C1[C@H]2CCC[C@@]12F  38 ± 1  112 ± 1
O=C=C1CC=N1.OCCl>>C=O.[O-]/C(Cl)=C1\CC=[NH+]1  3 ± 1  9 ± 1
O=C=C1CC=N1.OCCl>>O=C=C1CCN1.O=CCl  -7 ± 1  42 ± 1
O=C=C1CC=N1.OCCl>>O=CC1=NC(OCCl)C1  -29 ± 1  57 ± 1
CO[C@H]([C@H](C)N)[C@H](C)S>>C/C=C(\OC)C(C)N.S  20 ± 1  72 ± 1
CO[C@H]([C@H](C)N)[C@H](C)S>>C=C[C@H](OC)[C@H](C)N.S  22 ± 1  72 ± 1
CO[C@H]([C@H](C)N)[C@H](C)S>>C/C(N)=C\C(C)S.CO  13 ± 1  77 ± 1
CO[C@H]([C@H](C)N)[C@H](C)S>>CC=S.COCC(C)N  23 ± 1  79 ± 1
CO[C@H]([C@H](C)N)[C@H](C)S>>C=C[C@@H](S)[C@H](C)N.CO  19 ± 1  85 ± 1
CO[C@H]([C@H](C)N)[C@H](C)S>>C.CO[C@H](C=N)[C@H](C)S  17 ± 1  88 ± 2
CC[C@]1(C#CS)S[C@H]1O>>CCC(=C=CS)SC=O  -10 ± 1  37 ± 1
CC[C@]1(C#CS)S[C@H]1O>>CCC(S)(C#CS)C=O  -1 ± 1  37 ± 1
CC1CN1C#N.O=C1[C@H]2[C@@H](F)N12>>C[C@@H]1CN1C#[N+][C@@H]1C([O-])=N[C@@H]1F  -10 ± 1  -2 ± 1